Easiest reactions found, calculated (gas phase, electronic energies; products apart; from a machine-learned potential, ±0.6 kcal/mol)

product, barrier, reaction energy (kcal/mol)

Start: CN[C@@H]1NCO[C@@]1(C)N
CNC(NCO)C(C)=N	48	6
CC1(N)C=NCO1.CN	55	12
C/N=C/C(C)(N)OCN	59	7
C=N[C@@H](NC)[C@](C)(N)O	68	5
C=C1OCNC1NC.N	76	19
C/N=C/NCOC(C)N	100	3
Start: [BH3-][SH+]CC
BSCC.[H][H]	23	-1
CC1[BH2-][SH+]1.[H][H]	43	15